Loss of acetylene: 4 computed examples (gas phase, no zero-point energy; products apart; closed-shell steps only; from a machine-learned potential, ±0.6 kcal/mol)

barrier, reaction energy in kcal/mol
- C=CC1(C)N=CC[SiH2]1 → C#C.CC1=NCC[SiH2]1: 68.9, +38.4
- C=CC(C)(N)C(=O)CO → C#C.C/C(N)=C(/O)CO: 70.3, +46.3
- C=CCC(=O)C(C)(C)O → C#C.C=C(O)C(C)(C)O: 75.1, +50.2
- C=COSC(C)CC → C#C.CCC(C)SO: 81.7, +32.0